Calculated relative energies of isomers, kJ/mol (gas phase, no zero-point energy; best shapes found; ±3 kJ/mol)

isomer,energy
CC[Si]1(CC)OCOC1C,0
CC[SiH](CC)C(C)OC=O,88
CC[Si@H]1[C@H](C)O[C@@H](O)[C@H]1C,113

---

isomer,energy
CNC(=O)CO,0
COCC(N)=O,21
COCC(=N)O,72
CO/C=C(\N)O,130
NC1(O)COC1,135
COC1(N)CO1,165

---

isomer,energy
COCC(O)C(=N)OC,0
COCC/C(=N/O)OC,158
COC/C=C(\NO)OC,216

---

isomer,energy
C=C/C(C)=C(/CCC)N=C,0
C=C=C(C)/C(CCC)=N\C,50
C=NC1(CCC)C(C)=C1C,109